Lowest calculated barriers found (gas phase, no zero-point energy; reactants and products apart)

Start: CO[C@H]1P2[C@@H](C)S[C@]12N

| product | barrier (kcal/mol) | reaction energy (kcal/mol) | kind |
|---|---|---|---|
| C/C=P/C(OC)C(N)=S | 16 ± 1 | -8 ± 1 |  |
| COC1=C(N)SC(C)P1 | 38 ± 1 | -12 ± 1 |  |
| COC1=P(C(C)S)=C1N | 45 ± 1 | +18 ± 1 |  |
| CO[C@H]1P[C@@H](C)SC1=N | 45 ± 2 | -14 ± 1 |  |
| CC=S.COC1P=C1N | 50 ± 1 | +35 ± 1 | retro-[2+2] cycloaddition |

Start: C=NOC.FCCN=S

| product | barrier (kcal/mol) | reaction energy (kcal/mol) | kind |
|---|---|---|---|
| CONCS/N=C/CF | 15 ± 2 | -31 ± 2 | addition |
| CON(C)S/N=C/CF | 19 ± 2 | -26 ± 2 | addition |
| CON(C)S/N=C\CF | 21 ± 2 | -26 ± 2 | addition |

Start: C=C(CC)C1(SC)C[SiH2]1

| product | barrier (kcal/mol) | reaction energy (kcal/mol) | kind |
|---|---|---|---|
| CCC1=C(SC)C[SiH2]C1 | 36 ± 1 | -34 ± 1 | [1,3] shift of a group |
| C=C(CC)C(=C)[SiH2]SC | 64 ± 1 | -31 ± 1 |  |
| CC/C(C)=C(/C=[SiH2])SC | 64 ± 2 | +7 ± 1 |  |
| C=C(CC)C(=S)C[SiH2]C | 67 ± 1 | -25 ± 1 |  |